Isomers by computed energy, kcal/mol (gas phase, electronic energies; best shapes found)

isomer,energy
CCC1=NC=CCC1,0.0
CCC1=CCCC=N1,1.9 ± 0.6
C/C=C1\CCC=CN1,3.3 ± 0.6
CCC1CC=CC=N1,3.3 ± 0.6
C1=NC2(CCC1)CC2,10.3 ± 0.6
CC[C@]12C[C@H]1CC=N2,10.7 ± 0.6
CC[C@H]1N=C[C@H]2C[C@H]21,12.2 ± 0.6

isomer,energy
OC1=NC[SiH2]1,0.0
N=C(O)C=[SiH2],11.5 ± 0.4
OC1N=C[SiH2]1,15.6 ± 0.4
N=CC(O)=[SiH2],20.8 ± 0.4
O[C@]12N[C@H]1[SiH2]2,43.6 ± 0.4
O[C]NC=[SiH2],47.4 ± 0.4
O[C@@]12[NH2+][C@@H]1[SiH-]2,63.2 ± 0.4

isomer,energy
O=C1C[C@@H]2C[C@H](C1)C2,0.0
CC(=O)CC1C=CC1,21.0 ± 0.3
C=C1C[C@@H]2C[C@@H](C2)O1,21.6 ± 0.3
C=C=C[C@@H]1C[C@H](O)C1,43.3 ± 0.3

isomer,energy
CCC(Cl)(CC=S)OC,0.0
C=CSC(Cl)(CC)OC,3.2 ± 0.6
C=CSC(C)(CCl)OC,4.6 ± 0.6

isomer,energy
CC(=S)C(O[SiH3])/C(O)=C\N,0.0
C[C@]1(S)[C@H](O[SiH3])[C@@]1(O)C=N,10.8 ± 0.7
C[C@H]([S-])[C@H](O[SiH3])C(=[OH+])C=N,36.1 ± 2.1

isomer,energy
COC1CC=NC1,0.0
C/N=C\C=C\OC,16.6 ± 0.5
C=C/C=N\COC,18.7 ± 0.5
C=N/C=C\COC,21.4 ± 0.5
C=CC(N=C)OC,22.0 ± 0.5
COCC1C=NC1,26.5 ± 0.5